Isomers, calculated energies in kcal/mol (electronic energies, gas phase; best shapes found; machine-learned potential, ±0.7 kcal/mol)

isomer,energy
CC(C)[C@]1(N)CS[C@H](C)C1,0
C[C@H]1C[C@@H](C)[C@](N)(CS)C1,3
CC(C)C1(CS)CCCN1,11
C=CCC(N)(CS)C(C)C,23

isomer,energy
CC(O)(Cl)C#N,0
N#CC(O)CCl,2
CC(O)=C=NCl,49